Lowest calculated barriers found (gas phase, electronic energies; products apart; closed-shell steps only; from a machine-learned potential)

reaction, barrier, reaction energy (kJ/mol)
N=C(CN)OCCN >> C=CN.NCC(N)=O  216 ± 2  -11 ± 2
N=C(CN)OCCN >> N#CCN.NCCO  279 ± 2  49 ± 2
N=C(CN)OCCN >> NCCOC1(N)CN1  326 ± 3  100 ± 2
N=C(CN)OCCN >> N/C=C(/N)OCCN  369 ± 2  52 ± 2
N=C(CN)OCCN >> N=C1CN1.NCCO  376 ± 2  198 ± 2
N=C(CN)OCCN >> CN.N=C1NCCO1  417 ± 2  24 ± 2
C=NC(C)C=C=C=C=O >> C[C@@H]1[C@H]2C(=C=C=O)CN12  133 ± 9  36 ± 3
C=NC(C)C=C=C=C=O >> C=N/C(C)=C\C#CC=O  236 ± 3  -43 ± 3
C=NC(C)C=C=C=C=O >> CC1CC#CC(=O)C=N1  268 ± 3  -6 ± 3
C=NC(C)C=C=C=C=O >> C=N/C(C)=C\C1=CC1=O  289 ± 3  -28 ± 3
C[C@@H]1CCS[C@@]2(C)[SiH2]CC[C@@H]12 >> C=C1[SiH2]CC[C@H]1[C@H](C)CCS  301 ± 3  91 ± 3
C[C@@H]1CCS[C@@]2(C)[SiH2]CC[C@@H]12 >> C[C@H](CC=S)[C@@H]1CC[SiH2][C@H]1C  309 ± 9  83 ± 3